Calculated reactions, lowest barriers found (gas phase, no zero-point energy; reactants and products apart; closed-shell steps only; from a machine-learned potential)

reaction, reaction energy, barrier (kcal/mol)
CC(/C=C/O)C1(C)CCC1 >> CC(CC=O)C1(C)CCC1  -8 ± 1  62 ± 1
CC(/C=C/O)C1(C)CCC1 >> C/C=C/CO.C=C1CCC1  30 ± 1  68 ± 1
CC(/C=C/O)C1(C)CCC1 >> CCC/C(C)=C(C)/C=C/O  -8 ± 1  98 ± 1
BC1=CB1C.CC(F)C1NN1 >> BC#C.CB1NC(C(C)F)N1  -63 ± 1  32 ± 1
CC(Cl)CC(N)=C=O >> N[C@]1(C=O)C[C@H](Cl)C1  -1 ± 1  49 ± 2
CC(Cl)CC(N)=C=O >> N[C@]1(C=O)C[C@@H](Cl)C1  -2 ± 1  52 ± 2
CC(Cl)CC(N)=C=O >> C/C=C/C(N)=C=O.Cl  15 ± 1  57 ± 1
CC(Cl)CC(N)=C=O >> C=CCC(N)=C=O.Cl  21 ± 1  57 ± 1
CC(Cl)CC(N)=C=O >> C[C@@H](Cl)C[C@@H]1NC1=O  8 ± 1  64 ± 1
CC(Cl)CC(N)=C=O >> CC(C)Cl.N=C=C=O  41 ± 1  122 ± 1
CCCOC1(Cl)SS1 >> CCCOC(Cl)=S=S  3 ± 1  21 ± 1
CCCOC1(Cl)SS1 >> CCCOC(=S)SCl  -13 ± 1  44 ± 2
CN1CC(S)C=C1C=O >> C[N+]1=C(C=O)CC([S-])C1  29 ± 2  40 ± 1
CN1CC(S)C=C1C=O >> CN1CC(=[SH+])C/C1=C/[O-]  43 ± 2  66 ± 2
CN1CC(S)C=C1C=O >> CN1CC(=[SH+])C/C1=C\[O-]  44 ± 2  68 ± 2
CN1CC(S)C=C1C=O >> CN(C)/C(C=O)=C\C=S  15 ± 1  79 ± 1
C/C=C(/S)[C@@H](Cl)[C@H]1C=CC1 >> C[C@H]1C(=S)[C@@H](Cl)[C@@H]2CC[C@@H]21  -25 ± 1  35 ± 1
C/C=C(/S)[C@@H](Cl)[C@H]1C=CC1 >> C=C/C=C/C(Cl)/C(S)=C\C  -12 ± 1  38 ± 1
C/C=C(/S)[C@@H](Cl)[C@H]1C=CC1 >> C=C[C@]1(S)[C@H]2C[C@H](C2)[C@@H]1Cl  -12 ± 1  56 ± 1
C/C=C(/S)[C@@H](Cl)[C@H]1C=CC1 >> CCC(=S)[C@@H](Cl)[C@H]1C=CC1  -4 ± 1  57 ± 1
C/C=C(/S)[C@@H](Cl)[C@H]1C=CC1 >> CC[C@]1(S)[C@@H]2C=C[C@@H]2[C@@H]1Cl  3 ± 1  65 ± 2
C/C=C(/S)[C@@H](Cl)[C@H]1C=CC1 >> SC1=CC[C@H]2C[C@H](C2)[C@@H]1Cl  -25 ± 1  68 ± 2
CP(O)N(F)OC(=N)O >> CP1OC(N)(O)ON1F  -7 ± 1  28 ± 1
CP(O)N(F)OC(=N)O >> CP(O)N(F)OC(N)=O  -17 ± 1  37 ± 1
CP(O)N(F)OC(=N)O >> CP(O)N(O)F.N=C=O  1 ± 1  45 ± 1
OC1=C(C#CCl)NCC1 >> O=C1CCNC1=C=CCl  -17 ± 1  32 ± 1
OC1=C(C#CCl)NCC1 >> OC1=CCNC1=C=CCl  -11 ± 1  78 ± 1
OC1=C(C#CCl)NCC1 >> CCNC(=C=O)C#CCl  18 ± 1  89 ± 1